Loss of fluoromethane, calculated barrier and reaction energy (gas phase, electronic energies; products apart; closed-shell steps only; ±0.6 kcal/mol)

barrier, reaction energy in kcal/mol
- C=CCC[O+](C)[B-](F)(F)F → C=CCCOB(F)F.CF: 66.2, 18.9
- CC/C(CCF)=C(\C)N → C=C(CC)C(C)=N.CF: 73.1, 20.5
- CSC(F)=C=CN → CF.NC=C=C=S: 83.3, 10.4
- CC(C)(C=O)CF → CC(C)=C=O.CF: 87.4, 26.6
- CN(C)C(C)(F)CO → C/N=C(\C)CO.CF: 91.7, 18.8
- CC#CCCC(O)(CF)CS → CC#CCCC(=O)CS.CF: 102.2, 13.3